Easiest reactions found, calculated (gas phase, no zero-point energy; products apart, ions in contact)

CCN1O[C@H]2C[C@]21C

| product | reaction energy (kcal/mol) | barrier (kcal/mol) |
|---|---|---|
| CC/N=C(\C)CC=O | -66.9 ± 0.6 | 29.0 ± 2.1 |
| CC/N=C(/C)CC=O | -65.8 ± 0.6 | 30.9 ± 2.1 |
| C=C/C(C)=[N+](\[O-])CC | -28.8 ± 0.6 | 54.8 ± 2.1 |

COC(C=C(C)C)N(C)C

| product | reaction energy (kcal/mol) | barrier (kcal/mol) |
|---|---|---|
| C=O.CC(C)/C=C/N(C)C | 11.1 ± 0.7 | 41.4 ± 0.7 |

C[C@H]1O[C@@H](F)SC(=O)O[C@@H]1O

| product | reaction energy (kcal/mol) | barrier (kcal/mol) |
|---|---|---|
| C[C@H](C=O)O[C@@H](F)SC(=O)O | -1.9 ± 0.8 | 44.9 ± 0.8 |
| C/C(=C\O)OC(F)SC(=O)O | 7.2 ± 0.8 | 56.4 ± 0.8 |

NC1(N=C=O)OPCS1

| product | reaction energy (kcal/mol) | barrier (kcal/mol) |
|---|---|---|
| N#C[O-].[NH2+]=C1OPCS1 | 20.1 ± 0.6 | 21.2 ± 0.6 |
| N=C(N=C=O)OPCS | 5.5 ± 0.6 | 35.4 ± 0.6 |
| Nc1nc(=O)p(CS)o1 | -14.0 ± 0.7 | 58.8 ± 0.6 |